Retro-[2+2] cycloaddition, calculated (gas phase, no zero-point energy; products apart; closed-shell steps only; from a machine-learned potential)

barrier, reaction energy in kcal/mol
C=N/N=C1/SC(=O)C1(C)CN>>C=NN=C=S.CC(=C=O)CN  52.0 ± 0.8  +36.8 ± 0.8
CCCC1(Cl)CCO1>>C=C.CCCC(=O)Cl  61.3 ± 0.6  +0.7 ± 0.6
CN1CC(=O)O1>>C=NC.O=C=O  31.2 ± 0.5  -46.3 ± 0.4
C[C@@H]1N[C@](O)(OC(N)N)O1>>CC=N.NC(N)OC(=O)O  43.1 ± 0.7  -12.4 ± 0.7
CCSC1=COC1Cl>>C#CSCC.O=CCl  60.2 ± 0.6  +9.9 ± 0.6
CN[C@@H]1CS[C@@H]1N=C=CN=O>>C=CNC.O=NC=C=NC=S  62.0 ± 2.2  +24.2 ± 0.8
N[C@@]1(SCF)CO[C@H]1Cl>>C=C(N)SCF.O=CCl  55.7 ± 2.1  -0.7 ± 0.6
OC1=CNCNC12OCS2>>C=O.OC1=CNCNC1=S  18.1 ± 0.7  -7.2 ± 0.7
C[C@@H](N)[C@@H]1CCO1>>C=C.CC(N)C=O  64.5 ± 0.5  +8.4 ± 0.5
OC1=CNCNC12OCS2>>C=S.O=C1NCNC=C1O  11.6 ± 0.7  -8.3 ± 0.7
OC[C@@H]1CC[C@@H]1F>>C=C.OC/C=C\F  69.8 ± 2.1  +27.3 ± 0.5
ON[C@@H]1O[C@@H](O)S1>>O=CNO.OC=S  20.3 ± 0.5  -7.6 ± 0.5